Computed reactant, transition state and product (gas phase, no zero-point energy; ±2 kcal/mol)

COC1=C(O)C=C=C1 → C#C/C=C(\[C]O)OC (ring opening)

Reactant (Å):
C -1.17 0.38 1.88
O -0.04 0.67 1.05
C 0.11 -0.19 0.02
C -0.62 -1.19 -0.50
C -0.11 -1.25 -1.88
C 1.18 -0.74 -2.01
C 1.19 0.14 -0.93
O 1.77 1.34 -0.90
H -1.18 1.13 2.66
H -2.08 0.42 1.29
H -1.06 -0.61 2.32
H -1.46 -1.73 -0.11
H 1.78 -0.66 -2.90
H 1.40 1.83 -0.15

Transition state (Å), 33.5 kcal/mol above it:
C -1.05 0.19 2.05
O 0.06 0.61 1.27
C 0.18 -0.04 0.09
C -0.63 -0.94 -0.51
C -0.04 -1.17 -1.79
C 1.01 -0.94 -2.40
C 1.47 0.23 -0.61
O 1.64 1.49 -0.95
H -1.03 0.79 2.96
H -1.99 0.37 1.51
H -0.97 -0.86 2.30
H -1.50 -1.44 -0.12
H 1.71 -0.79 -3.19
H 0.86 2.04 -0.77

Product (Å), at 13.7 kcal/mol:
C -1.39 0.36 1.63
O -0.16 0.86 1.15
C 0.38 0.29 0.03
C -0.20 -0.72 -0.66
C 0.37 -1.31 -1.82
C 0.77 -1.88 -2.80
C 1.67 0.88 -0.42
O 2.02 1.84 0.39
H -1.63 0.94 2.51
H -2.17 0.50 0.88
H -1.31 -0.69 1.89
H -1.14 -1.14 -0.34
H 1.15 -2.37 -3.67
H 1.37 1.97 1.10

Bond lengths, start to saddle to product (Å; atoms in order): C6-C7 1.39, 2.19, 3.76